Isomers by computed energy, kcal/mol (gas phase, electronic energies; best shapes found; machine-learned potential)

C=C(CBr)/C(=C/C)C(Cl)CC  0.0
CC[C@H](Cl)C1=C(CBr)C[C@@H]1C  1.9 ± 0.8
C[C@H]1C[C@]2(CBr)CC[C@H](Cl)[C@@H]12  12.3 ± 0.8

C#CC(C)CC(=O)O  0.0
CC(=C=CO)CC=O  24.0 ± 0.3
CC1=C=COC(O)C1  40.0 ± 0.3

O=NC(Br)/C(Cl)=C1/CCC1=O  0.0
O=C=CC/C=C(\Cl)C(Br)N=O  6.1 ± 0.8
O=N/C(Br)=C(/Cl)C1=C(O)CC1  9.8 ± 0.8
O=[N+]=C(Br)C(Cl)C1=C([O-])CC1  32.2 ± 2.1

C=C(C)C(O)NC  0.0
CN/C=C(\C)CO  1.9 ± 0.5
CN1C(O)C1(C)C  9.6 ± 0.5

OC(O)NC/C=N/S  0.0
OC(O)NC/C=[NH+]/[S-]  3.9 ± 2.1
OC(O)NCCN=S  16.9 ± 2.1

C/N=C\C(C)=C(\O)CF  0.0
C=NC/C(C)=C(/O)CF  2.8 ± 0.6
C/N=C\C(C)/C(O)=C/F  3.1 ± 0.6
C=NC/C(C)=C(\O)CF  5.7 ± 0.6
C=C(CNC)/C(O)=C/F  5.8 ± 0.6
CN1CC1(C)/C(O)=C/F  15.0 ± 0.6
CN1C[C@]12C[C@]2(O)CF  33.1 ± 0.6